Calculated relative energies of isomers, kcal/mol (gas phase, no zero-point energy; best shapes found; ±0.7 kcal/mol)

C/C(SC(O)F)=C(/O)C=O  0.0
C=C(SC(O)F)C(=O)CO  3.4
C=C(S[C@@H](O)F)[C@@]1(O)CO1  23.8

N=CCOc1ccccc1  0.0
N/C=C/Oc1ccccc1  2.6
c1ccc(OC2CN2)cc1  13.3

C/[Si-]=[O+]\C=C(/C)N  0.0
C/C(N)=C1\O[SiH]1C  1.8
C[Si-]1CC(N)C=[O+]1  15.8
C=[Si-]/[O+]=C\C(C)N  42.9

C[C@@H]1CN2CNN=C2[C@H]1Cl  0.0
C=CCN1CNN=C1CCl  15.1
C=CCN1CN=NC1CCl  20.9
C=CCN1C(=C)NNC1Cl  21.0
C=CCN1C=[NH+][N-]C1CCl  40.9
C=CCN1CN=[NH+][C-]1CCl  43.0
C=CC[NH+]1CN=N[C-]1CCl  50.6

C=C(F)C(=N)CSC  0.0
CSCC1=NC1(C)F  15.5
CSCC#[N+][C-](C)F  34.8

C=C(C#CC)C(=O)C(=O)F  0.0
C=C=C=C(C)C(=O)C(=O)F  6.5
C[C@@]12C#CC[C@@](F)(O1)C2=O  57.0